Calculated reactions, lowest barriers found (gas phase, no zero-point energy; reactants and products apart; closed-shell steps only)

**C#CN/C(C)=C(\F)Cl**
→ CC1=[NH+][C-]=CC1(F)Cl: barrier 210 ± 2 kJ/mol, energy change +53 ± 2 kJ/mol  (ring closure (ring of 5))
→ F/C(Cl)=C1/CC[C]N1: barrier 236 ± 2 kJ/mol, energy change -19 ± 2 kJ/mol
**C/C(C#N)=C\S.O[C@H]1CO[C@H]1S**
→ C[C@@H](C#N)[C@@H](S)S[C@@H]1OC[C@@H]1O: barrier 197 ± 4 kJ/mol, energy change -76 ± 4 kJ/mol  (addition)
→ CC(=C=N)[C@@H](S)[C@@]1(S)OC[C@@H]1O: barrier 318 ± 9 kJ/mol, energy change +4 ± 4 kJ/mol  (addition)
→ CC(=C=N)[C@H](S)[C@@H]1O[C@@H](S)[C@H]1O: barrier 337 ± 4 kJ/mol, energy change +1 ± 4 kJ/mol  (addition)
**C=C(S)CC1CC1**
→ CC(=S)CC1CC1: barrier 234 ± 2 kJ/mol, energy change -17 ± 2 kJ/mol  ([1,3] hydrogen shift)
→ C=C1CCCCS1: barrier 278 ± 2 kJ/mol, energy change -111 ± 2 kJ/mol
→ C=CCCC(=C)S: barrier 296 ± 9 kJ/mol, energy change -22 ± 2 kJ/mol
→ C=C(C)CC(=C)S: barrier 303 ± 9 kJ/mol, energy change -42 ± 2 kJ/mol
→ C=C(S)/C=C/CC: barrier 324 ± 9 kJ/mol, energy change -43 ± 2 kJ/mol
→ S[C@H]1C[C@H]1C1CC1: barrier 332 ± 2 kJ/mol, energy change +36 ± 2 kJ/mol
→ C#CCC1CC1.S: barrier 354 ± 2 kJ/mol, energy change +143 ± 2 kJ/mol  (loss of hydrogen sulfide)
→ C=C=CC1CC1.S: barrier 359 ± 2 kJ/mol, energy change +138 ± 2 kJ/mol  (loss of hydrogen sulfide)